Calculated reactions (gas phase, no zero-point energy; closed-shell steps only; ±3 kJ/mol)

C=C1N(OC)CC[C:1]1([CH3:2])[F:3]>>C=C1N(OC)CC[C:1]1=[CH2:2].[FH:3]
broken C1-F3, C2-H4; formed F3-H4
activation energy 235 kJ/mol

C=C1N(OC)C[CH2:1][C:2]1(C)[F:3]>>C=C1N(OC)C[CH:1]=[C:2]1C.[FH:3]
broken C1-H4, C2-F3; formed F3-H4
activation energy 238 kJ/mol

C=C1C(C)(F)CC[N:1]1[O:2][CH3:3]>>C=C1C(C)(F)CC[N+:1]1([O-:2])[CH3:3]
broken O2-C3; formed N1-C3
activation energy 293 kJ/mol